Addition: 6 computed examples (electronic energies, gas phase; relative to separate molecules; closed-shell steps only; from a machine-learned potential, ±0.7 kcal/mol)

(barrier, reaction energy; kcal/mol)
- BO.ClCOc1ccccc1 → BO[C@@H]1C=CC=C[C@H]1OCCl: 72, +22
- BO.ClCCl → [OH2+][BH2-]C(Cl)Cl: 53, +9
- N#CCCl.[N-]=[N+]=N → [N-]=[N+]=NC(=N)CCl: 22, -14
- CCO.CS(=O)(=O)CCl → CCOS(C)(=O)(O)CCl: 42, +38
- C=P.Nc1ccc(CCl)cc1 → CPC1C=C(N)C=C/C1=C\Cl: 29, -1
- C1=CCC=C1.OB(O)CCl → OB(CCl)OC1C=CCC1: 51, -10